[1,3] hydrogen shift, calculated (gas phase, no zero-point energy; closed-shell steps only)

(barrier, reaction energy; kJ/mol)
- CC(N)=C=CC(C)(N)F → CC(=N)/C=C\C(C)(N)F: 228 ± 3, -56 ± 3
- O=C1[C@@H]2CO[C@@]1(Cl)OC2 → OC1=C2COC1(Cl)OC2: 379 ± 3, +303 ± 3
- Cc1co/c(=N\C2NO2)[nH]1 → Cc1coc(NC2NO2)n1: 218 ± 3, -30 ± 3
- CN(C)C(N)=C=CN → CN(C)C(=N)/C=C\N: 171 ± 2, -123 ± 2
- N/C=C(/S)C=O → N=CC(S)C=O: 269 ± 2, +57 ± 2
- CN=C=C=CNSC → CN=C=C/C=N/SC: 180 ± 2, -75 ± 2
- CC1(C)CCCC1C=O → CC1(C)CCC/C1=C/O: 305 ± 2, +32 ± 2
- CC[Si@H]1OC(C)=N[C@H]1F → C=C1N[C@@H](F)[Si@@H](CC)O1: 296 ± 3, +35 ± 3
- CC1=C(N)NC(=N)N(C)C1 → CC1=C([NH-])[NH2+]C(=N)N(C)C1: 260 ± 3, +209 ± 3
- CC(O)(CO)C(=O)S → CC(O)(CO)C(O)=S: 136 ± 2, +8 ± 2
- O=C(S)C(F)CO → OCC(F)C(O)=S: 145 ± 2, +14 ± 2
- C=C(C)/C(=C\S)CC → C=C(C)C(C=S)CC: 265 ± 2, +7 ± 2
- CC1=C(N)NC(=N)N(C)C1 → CC1CN(C)C(=N)N=C1N: 332 ± 3, -40 ± 3
- CNCCN(C)N → CNC[CH-]N(C)[NH3+]: 286 ± 2, +268 ± 2
- CN/N=N/CSC → C/N=N/NCSC: 185 ± 2, +3 ± 2
- OC(=S)C1(F)CCS1 → O=C(S)C1(F)CCS1: 122 ± 2, -16 ± 2
- O=C1C=CCCN1 → OC1=C=CCCN1: 290 ± 2, +234 ± 2
- CC(=O)C(C)(N)C=C=O → C=C(O)C(C)(N)C=C=O: 290 ± 3, +40 ± 3
- C=NC(O)=C=C=C(C)Cl → C=[NH+]C([O-])=C=C=C(C)Cl: 160 ± 3, +46 ± 3
- CC[C@H](S)S[C@@H](C)C(C)=N → C=C(N)[C@H](C)S[C@@H](S)CC: 294 ± 3, +17 ± 3
- NC(=S)/C=C/N(P)S → N=C(S)/C=C/N(P)S: 157 ± 2, +49 ± 2
- C=C=C(C)PC → C=C/C(C)=P/C: 191 ± 2, -57 ± 2
- CC/C([O-])=C/C(C)=O → CCC([O-])=C=C(C)O: 277 ± 1, +176 ± 1
- CCNC(=C=O)N(C)C → CC[N-]C(=C=O)[NH+](C)C: 227 ± 3, +161 ± 3
- C#CN(C)CO/C=C/N → C#CN(C)COCC=N: 274 ± 3, -6 ± 3